Calculated reaction path (gas phase, no zero-point energy; ±0.03 eV)

N=C/C=C(\Cl)C1CC1=O → N=CC1C(=O)CC=C1Cl ([1,3] shift of a group)

Start (Å)
N 1.842 -1.366 -2.510
C 1.778 -1.037 -1.276
C 0.490 -0.667 -0.705
C 0.274 -0.319 0.570
Cl 1.561 -0.282 1.741
C -1.031 0.096 1.112
C -1.329 1.639 1.233
C -1.991 0.794 0.237
O -2.741 0.711 -0.688
H 2.802 -1.593 -2.762
H 2.642 -1.015 -0.615
H -0.359 -0.682 -1.378
H -1.426 -0.504 1.922
H -0.549 2.307 0.888
H -1.878 1.964 2.105

Saddle point (Å), 1.64 eV above the start
N 1.696 -0.961 -2.445
C 1.651 -0.759 -1.177
C 0.383 -0.660 -0.489
C 0.244 -0.530 0.885
Cl 1.498 -1.188 1.946
C -0.778 0.155 1.519
C -1.294 1.433 0.851
C -1.791 0.708 -0.264
O -2.540 0.367 -1.073
H 2.662 -0.993 -2.757
H 2.548 -0.646 -0.565
H -0.485 -0.902 -1.086
H -1.063 -0.040 2.541
H -0.516 2.158 0.610
H -2.130 1.900 1.377

Product (Å), -1.61 eV from the start
N 1.230 -1.450 -2.219
C 1.110 -0.579 -1.302
C -0.097 -0.576 -0.413
C 0.206 -0.643 1.057
Cl 1.154 -1.929 1.684
C -0.331 0.343 1.777
C -1.116 1.286 0.915
C -0.868 0.757 -0.494
O -1.188 1.301 -1.516
H 2.096 -1.306 -2.733
H 1.848 0.202 -1.108
H -0.747 -1.395 -0.731
H -0.232 0.440 2.847
H -0.793 2.326 0.983
H -2.187 1.266 1.128

Bond lengths, start to saddle to product (Å; atoms in order): C6–C8 1.47, 2.12, 2.37; C3–C8 3.03, 2.58, 1.54


CC/C=C(\F)CCCl → C=C/C(F)=C/CC.Cl (loss of hydrogen chloride)

Start (Å)
C 0.063 -1.571 -2.648
C 0.177 -0.217 -1.953
C 0.243 -0.362 -0.467
C -0.462 0.335 0.413
F -1.326 1.292 -0.016
C -0.439 0.242 1.895
C 0.084 1.503 2.563
Cl 1.822 1.740 2.228
H 0.048 -1.456 -3.731
H -0.849 -2.086 -2.348
H 0.908 -2.208 -2.388
H 1.081 0.290 -2.301
H -0.663 0.422 -2.221
H 0.928 -1.093 -0.053
H 0.164 -0.613 2.192
H -1.458 0.080 2.255
H -0.019 1.441 3.643
H -0.431 2.387 2.201

Saddle point (Å), 2.71 eV above the start
C -0.080 -1.399 -2.562
C 0.038 0.020 -2.008
C 0.224 0.023 -0.524
C -0.731 0.304 0.354
F -1.985 0.611 -0.057
C -0.615 0.348 1.825
C 0.095 1.374 2.455
Cl 2.180 0.025 2.778
H -0.171 -1.384 -3.647
H -0.958 -1.898 -2.152
H 0.795 -1.995 -2.304
H 0.890 0.520 -2.469
H -0.852 0.592 -2.267
H 1.188 -0.250 -0.110
H 0.496 -0.175 2.141
H -1.364 -0.178 2.406
H 0.052 1.505 3.524
H 0.673 2.082 1.881

Product (Å), 0.66 eV from the start
C 0.595 -1.145 -2.348
C -0.029 0.198 -1.972
C 0.023 0.431 -0.498
C -1.033 0.505 0.311
F -2.280 0.355 -0.195
C -1.048 0.694 1.759
C -0.090 1.312 2.458
Cl 1.575 -1.965 1.983
H 0.606 -1.279 -3.428
H 0.032 -1.966 -1.906
H 1.620 -1.213 -1.986
H 0.518 1.000 -2.475
H -1.060 0.246 -2.318
H 0.995 0.505 -0.029
H 0.753 -0.993 2.137
H -1.916 0.291 2.266
H -0.149 1.383 3.533
H 0.762 1.767 1.971

Changing bonds at start, saddle and product (Å; atoms numbered as listed): C6–H15 1.09, 1.27, 2.50; C7–Cl8 1.79, 2.51, 3.71; Cl8–H15 2.88, 1.81, 1.28


CC(C)(NN)C(=S)CO → CC(C)(N=N)C(S)CO

Start (Å)
C 0.083 -0.196 -1.813
C -0.459 -0.195 -0.387
C -1.972 -0.089 -0.411
N -0.079 -1.500 0.193
N -0.530 -1.662 1.532
C 0.194 0.901 0.457
S -0.575 1.718 1.630
C 1.665 1.153 0.209
O 2.308 1.901 1.196
H -0.116 0.758 -2.300
H -0.414 -0.986 -2.371
H 1.156 -0.384 -1.850
H -2.274 0.871 -0.829
H -2.381 -0.178 0.589
H -2.369 -0.890 -1.033
H 0.927 -1.611 0.128
H -0.683 -2.647 1.684
H 0.150 -1.328 2.207
H 2.187 0.197 0.104
H 1.738 1.655 -0.764
H 1.608 2.313 1.725

Saddle point (Å), 1.77 eV above the start
C 0.148 -0.504 -1.811
C -0.435 -0.297 -0.425
C -1.909 0.032 -0.498
N -0.068 -1.521 0.377
N -0.874 -1.704 1.413
C 0.445 0.506 0.536
S -0.251 1.097 1.993
C 1.682 1.230 0.005
O 2.571 1.572 1.031
H 0.184 0.440 -2.354
H -0.481 -1.199 -2.367
H 1.149 -0.924 -1.761
H -2.037 0.890 -1.157
H -2.330 0.296 0.467
H -2.458 -0.809 -0.921
H 0.940 -0.644 0.865
H -0.475 -2.359 2.073
H -1.217 -0.828 1.864
H 2.230 0.608 -0.699
H 1.324 2.117 -0.531
H 2.026 1.803 1.796

Product (Å), -0.15 eV from the start
C 0.444 -1.022 -1.509
C -0.249 -0.604 -0.209
C -1.566 0.089 -0.508
N -0.395 -1.879 0.542
N -1.566 -2.271 0.654
C 0.716 0.233 0.651
S 0.083 0.592 2.323
C 1.203 1.522 -0.004
O 2.237 2.129 0.736
H 0.576 -0.169 -2.171
H -0.172 -1.757 -2.024
H 1.416 -1.468 -1.305
H -1.381 1.021 -1.042
H -2.122 0.301 0.403
H -2.192 -0.546 -1.129
H 1.590 -0.391 0.852
H -1.521 -3.160 1.167
H -0.853 1.472 1.948
H 1.625 1.306 -0.984
H 0.361 2.210 -0.140
H 1.926 2.195 1.646

Changing bonds at start, saddle and product (Å; atoms numbered as listed): N4–H16 1.01, 1.42, 2.50; N5–H18 1.01, 1.04, 4.02; C6–H16 2.64, 1.29, 1.09; S7–H18 3.18, 2.16, 1.34